Hydrogen shift, carried by another molecule: 4 computed examples (gas phase, electronic energies; reactants and products apart; closed-shell steps only; from a machine-learned potential, ±0.8 kcal/mol)

(reaction energy; kcal/mol)
CNCS.Oc1cs[nH]c1=S → CNCS.Oc1csnc1S: +1.9
C=C(C)CCF.CN1C=C1S → C=C(C)CCF.CN1CC1=S: -40.8
C#CNC(=C)N.CB1OCS1 → C=C=NC(=C)N.CB1OCS1: -13.3
C#CCC=O.C=CC(O)=C=N → C#CCC=O.C=CC(=O)C=N: -22.1